Addition, calculated barrier and reaction energy (electronic energies, gas phase; relative to separate molecules; closed-shell steps only)

(barrier, reaction energy; kcal/mol)
C=CO.CC(=O)C1CO1 → C[C@](O)(CC=O)[C@@H]1CO1: 17.8 ± 0.4, -20.5 ± 0.4
CC1=CCCB1.ON=C=S → CC1(ON=C=S)BCCC1: 22.7 ± 0.7, -7.5 ± 0.7
CC(=O)C1CC1.NO → CC(O)(NO)C1CC1: 30.0 ± 0.6, -9.3 ± 0.6
C/C(=C/N)CP.C=CC(Cl)=C=O → C=C[C@](Cl)(C=O)[C@@H](N)C(=C)CP: 32.8 ± 0.9, -19.9 ± 0.8
C=CCC(C)=O.Cl → CC(=O)CC(C)Cl: 33.1 ± 0.5, -21.8 ± 0.5
C=CC=C.N#Cc1ccc(CC=O)cc1 → C=CC(C)O/C=C\c1ccc(C#N)cc1: 33.9 ± 1.1, -10.4 ± 1.1
CC(=O)C1CCC1.CS → CSC(C)(O)C1CCC1: 34.4 ± 0.6, -11.7 ± 0.6
C#N.CC#CC(C)=O → C=C(C#CC)OC=N: 39.0 ± 0.6, +3.6 ± 0.6
Br.Nc1ccc(CC=O)cc1 → NC1=CCC(Br)(CC=O)C=C1: 39.5 ± 0.8, +13.5 ± 0.8
C1=CCC=C1.O=CCc1ccc(Cl)cc1 → O=C[C@H](c1ccc(Cl)cc1)[C@H]1C=CCC1: 40.0 ± 2.3, -19.6 ± 1.1
C=CC=C.CC=O → C=COC(C)C=C: 40.9 ± 0.3, -4.7 ± 0.3
C#CC(=C)N=O.CC(C)(Br)Br → C#C/C(CCC(C)(Br)Br)=N/O: 41.5 ± 0.8, -37.9 ± 0.8
C#N.CC(=O)CF → C/C(=C/F)OC=N: 42.9 ± 0.5, +3.8 ± 0.5
CC(=O)c1cccs1.Oc1ccccc1 → CC(=O)C1=CC[C@H]([C@H]2C=CC=CC2=O)S1: 43.4 ± 1.1, +15.2 ± 1.1
COCCC=O.c1cc[nH]c1 → COC/C=C/OC1C=CNC1: 43.7 ± 0.8, +17.7 ± 0.8
C=P.CC(=O)Oc1ccccc1 → C=PC1C=C(OC(C)=O)C=CC1: 44.9 ± 0.8, +6.0 ± 0.8
C=CC=C.CC(=O)F → C=C=CCC(C)(O)F: 48.5 ± 0.6, +5.4 ± 0.6
C#N.NCC=O → [C-]#[N+]C(O)CN: 48.8 ± 0.5, +1.2 ± 0.4
C1=CCC=C1.NCC=O → O=CCNC1CC=CC1: 50.6 ± 0.6, -13.2 ± 0.6
C=N/C(O)=C\Br.CC(C)C#CBr → C=N/C(=C\Br)O/C(Br)=C/C(C)C: 51.6 ± 0.9, -33.4 ± 0.8
C=CC=C.CS(=O)CC=O → C=CC(C)C(=O)CS(C)=O: 54.5 ± 0.7, -28.4 ± 0.7
C1=CCC=C1.CCCC=O → O=CCCCC1C=CCC1: 60.0 ± 0.4, -18.4 ± 0.4
CS(=O)(=O)CC=O.c1cc[nH]c1 → O=CCS(=O)(=O)CC1C=CCN1: 64.7 ± 0.8, +5.5 ± 0.8
C=CN(C)C.COC(C)=O → C=CN(C)CC(C)(O)OC: 82.5 ± 0.7, +3.2 ± 0.7
O=CCc1cccs1.c1ccoc1 → O=CCc1sccc1C1C=COC1: 90.3 ± 2.2, -7.1 ± 0.9